Calculated reactions (electronic energies, gas phase; products apart; closed-shell steps only)

C/[N:1]=C(\CCC#N)[OH:2] → C[NH:1]C(CCC#N)=[O:2] ([1,3] hydrogen shift): broken O2–H3; formed N1–H3; activation energy 31.8 ± 0.6 kcal/mol   ΔE -14.7 ± 0.6 kcal/mol

C/N=C(\CC[C:2]#[N:3])[OH:1] → C/N=C1\CC[C:2](=[NH:3])[O:1]1 (rearrangement): broken O1–H4; formed O1–C2, N3–H4; activation energy 66.7 ± 0.6 kcal/mol   ΔE 1.6 ± 0.6 kcal/mol

C/[N:1]=C(\CC[C:3]#[N:4])[OH:2] → C[N:1]1C(=[O:2])CC[C:3]1=[NH:4] (rearrangement): broken O2–H5; formed N1–C3, N4–H5; activation energy 75.0 ± 0.6 kcal/mol   ΔE -24.4 ± 0.6 kcal/mol

C/N=[C:1](/[OH:2])[CH2:3]CC#N → CN=[C:1]=[O:2].N#CC[CH3:3] (fragmentation): broken C1–C3, O2–H4; formed C3–H4; activation energy 85.7 ± 0.6 kcal/mol   ΔE 3.1 ± 0.6 kcal/mol

C/N=C(/O)[CH2:1][CH2:2][C:3]#[N:4] → C/N=C(/O)[CH:1]=[CH2:2].[C-:3]#[NH+:4] (fragmentation): broken C1–H5, C2–C3; formed N4–H5; activation energy 107.2 ± 0.6 kcal/mol   ΔE 44.5 ± 0.6 kcal/mol

CC/[C:1](C(O)C[SH:3])=[C:2](/C)O → CC[C@@H:1]1[C@H](O)C[S:3][C@@:2]1(C)O (rearrangement): broken S3–H4; formed C1–H4, C2–S3; activation energy 51.0 ± 0.7 kcal/mol   ΔE -15.8 ± 0.7 kcal/mol

CC/[C:1](C(O)C[SH:3])=[C:2](/C)O → CC[C@H:1]1[C@H](O)C[S:3][C@:2]1(C)O (rearrangement): broken S3–H4; formed C1–H4, C2–S3; activation energy 52.1 ± 0.7 kcal/mol   ΔE -19.5 ± 0.7 kcal/mol

CC/[C:1](=C(/C)[OH:2])C(O)CS → CC[C@H:1](C(C)=[O:2])[C@H](O)CS ([1,3] hydrogen shift): broken O2–H3; formed C1–H3; activation energy 60.4 ± 0.7 kcal/mol   ΔE -12.0 ± 0.7 kcal/mol

C/C(=C(\C(O)CS)[CH2:2][CH3:1])[OH:3] → CC(C(C(O)CS)=[CH2:2])=[O:3].[CH4:1] (loss of methane): broken C1–C2, O3–H4; formed C1–H4; activation energy 64.0 ± 0.8 kcal/mol   ΔE 4.5 ± 0.7 kcal/mol

C=[C:1]=C(C/C(N)=C/C)NC[SH:2] → C=[CH:1]/C(C/C(N)=C/C)=[NH+]/C[S-:2] ([1,5] hydrogen shift): broken S2–H3; formed C1–H3; activation energy 26.4 ± 0.8 kcal/mol   ΔE -2.6 ± 0.8 kcal/mol

C=C=C(C/C(N)=C/C)[NH:1][CH2:2][SH:3] → C=C=C(C/C(N)=C/C)[N:1]=[CH2:2].[SH2:3] (loss of hydrogen sulfide): broken N1–H4, C2–S3; formed S3–H4; activation energy 43.7 ± 0.8 kcal/mol   ΔE 18.9 ± 0.8 kcal/mol

C=C=C(C/C([NH2:1])=[CH:2]/C)NCS → C=C=C(CC(=[NH:1])[CH2:2]C)NCS ([1,3] hydrogen shift): broken N1–H3; formed C2–H3; activation energy 70.3 ± 0.8 kcal/mol   ΔE -1.3 ± 0.8 kcal/mol

CO/C=C1/S[NH:1][C:2]1(C)[OH:3] → CO/C=C(/S[NH2:1])[C:2](C)=[O:3] (rearrangement): broken N1–C2, O3–H4; formed N1–H4; activation energy 39.2 ± 0.6 kcal/mol   ΔE -19.1 ± 0.6 kcal/mol

CC1=CC[NH:1][C@@:2](C)([OH:3])[C@]1(O)F → C/C(=C/C[NH2:1])C(O)(F)[C:2](C)=[O:3] (rearrangement): broken N1–C2, O3–H4; formed N1–H4; activation energy 39.3 ± 0.8 kcal/mol   ΔE 12.8 ± 0.8 kcal/mol

CC1=CCN[C@](C)(O)[C@@:1]1([OH:2])[F:3] → CC1=CCNC(C)(O)[C:1]1=[O:2].[FH:3] (loss of hydrogen fluoride): broken C1–F3, O2–H4; formed F3–H4; activation energy 41.2 ± 0.8 kcal/mol   ΔE 7.5 ± 0.8 kcal/mol

CC1=CC[NH:1][C@:2](C)([OH:3])[C@@]1(O)F → CC1=CC[N:1]=[C:2](C)C1(O)F.[OH2:3] (loss of water): broken N1–H4, C2–O3; formed O3–H4; activation energy 59.5 ± 0.8 kcal/mol   ΔE 12.8 ± 0.8 kcal/mol

C[C@@]1([OH:3])NC[CH:2]=[C:1](C)[C@@]1(O)F → C[C@@]12NC[C@@H:2]([C@@H:1](C)[C@@]1(O)F)[O:3]2 (rearrangement): broken O3–H4; formed C1–H4, C2–O3; activation energy 80.7 ± 2.1 kcal/mol   ΔE 2.3 ± 0.8 kcal/mol

C1OC1C(=[CH2:1])[O:2][CH2:3][NH2:4] → C1OC1C([CH3:1])=[O:2].[CH2:3]=[NH:4] (fragmentation): broken O2–C3, N4–H5; formed C1–H5; activation energy 37.2 ± 0.6 kcal/mol   ΔE 7.6 ± 0.6 kcal/mol

C=C(C1CO1)[O:1][CH2:2][NH2:3] → C=C(C1CO1)[OH:1].[CH2:2]=[NH:3] (fragmentation): broken O1–C2, N3–H4; formed O1–H4; activation energy 48.7 ± 0.6 kcal/mol   ΔE 16.9 ± 0.6 kcal/mol

C=C(OCN)[CH:1]1[CH2:2][O:3]1 → C=C(OCN)[CH2:1][CH:2]=[O:3] (rearrangement): broken C1–O3, C2–H4; formed C1–H4; activation energy 60.2 ± 2.1 kcal/mol   ΔE -22.0 ± 0.6 kcal/mol

C=C(OCN)[CH:1]1O[CH2:2]1 → C=C(OCN)[CH-:1][O+]=[CH2:2] (ring opening): broken C1–C2; activation energy 63.5 ± 0.6 kcal/mol   ΔE 45.1 ± 0.6 kcal/mol

C=C(O[CH2:1]N)C1[CH2:2][O:3]1 → C=C(O[C:1]N)C([CH3:2])[OH:3] (rearrangement): broken C1–H4, C1–H5, C2–O3; formed C2–H4, O3–H5; activation energy 76.5 ± 0.6 kcal/mol   ΔE 0.3 ± 0.6 kcal/mol

CCS[S:1][CH2:2][CH3:3] → CCS[SH:1].[CH2:2]=[CH2:3] (loss of ethylene): broken S1–C2, C3–H4; formed S1–H4; activation energy 61.8 ± 0.5 kcal/mol   ΔE 27.4 ± 0.4 kcal/mol

CC[S:1][S:2][CH2:3]C → CC[SH:1].C[CH:3]=[S:2] (fragmentation): broken S1–S2, C3–H4; formed S1–H4; activation energy 73.1 ± 0.4 kcal/mol   ΔE 28.3 ± 0.4 kcal/mol

CC[S:1][S:2][CH2:3][CH3:4] → CC[S:1][CH2:3][S:2][CH3:4] (rearrangement): broken S1–S2, C3–C4; formed S1–C3, S2–C4; activation energy 94.8 ± 0.5 kcal/mol   ΔE 8.1 ± 0.4 kcal/mol

CC1CNC/C1=[N:3]\[O:2][CH3:1] → CC1CNC/C1=[N:3]\[CH2:1][OH:2] (rearrangement): broken C1–H4, O2–N3; formed C1–N3, O2–H4; activation energy 85.0 ± 2.1 kcal/mol   ΔE -29.6 ± 0.6 kcal/mol

CO/[N:1]=[C:2]1\C[NH:3]CC1C → CO[NH:1][C@@:2]12C[N:3]1C[C@@H]2C (rearrangement): broken N3–H4; formed N1–H4, C2–N3; activation energy 95.8 ± 0.6 kcal/mol   ΔE 41.6 ± 0.6 kcal/mol

CO/N=C1\C[NH:1][CH2:2][CH:3]1C → CO/N=C(\C[N:1]=[CH2:2])[CH2:3]C (rearrangement): broken N1–H4, C2–C3; formed C3–H4; activation energy 109.7 ± 0.6 kcal/mol   ΔE 13.7 ± 0.6 kcal/mol